Loss of hydrogen sulfide, calculated reaction energy (gas phase, no zero-point energy; reactants and products apart; closed-shell steps only; from a machine-learned potential, ±2 kJ/mol)

reaction energy in kJ/mol
NC(O)(S)C=C=O | NC(=O)C=C=O.S | -42
C=CC(N)(N)S | C=CC(=N)N.S | 20
N/C=C1\CN1C(N)(O)S | N/C=C1\CN1C(N)=O.S | -35
CC#CN.CCNC(O)S | CC=C=N.CCNC=O.S | -69
NC(O)(S)C=C=O | N=C(O)C=C=O.S | 7
FC1(S)N=CCS1 | Fc1nccs1.S | 10
CC(C)[C@@H](NO)[C@](O)(S)CF | CC(C)C(NO)C(=O)CF.S | 38
C=C(Br)/C(S)=C1\NC1S | C=C(Br)/C(S)=C1C=N/1.S | 117
C[C@H](N)[C@H](C)[C@@](C)(S)CO | C=C(CO)[C@@H](C)[C@H](C)N.S | 73
C[C@H](C=O)[C@@H](C)S | C/C=C(/C)C=O.S | 70
FC1(S)CCCC1 | FC1=CCCC1.S | 92
CN(S)C(O)CNN | C=NC(O)CNN.S | 21